Computed activation energies (gas phase, electronic energies; closed-shell steps only; machine-learned potential, ±2 kcal/mol)

reaction, barrier (kcal/mol)
C=C=C/C(=C/C)CCC >> C=C=C[C@@]1(CC)C[C@@H]1C  76.6